Calculated barriers (gas phase, electronic energies)

Reactant: CO[C@@H]1C=C[C@H](C)C=C1
Product: C=O.CC1C=CC=CC1
Barrier: 1.99 ± 0.02 eV

Reactant: CO[C@@H]1C=C[C@H](C)C=C1
Product: CO[C@H]1[C@H]2C=C(C)C[C@H]21
Barrier: 2.54 ± 0.02 eV

---

Reactant: CO[C@@H]1C=C[C@H](Cl)C=C1
Product: C=O.ClC1C=CC=CC1
Barrier: 2.02 ± 0.03 eV

Reactant: CO[C@@H]1C=C[C@H](Cl)C=C1
Product: COC1=CCC(Cl)C=C1
Barrier: 4.90 ± 0.09 eV

Reactant: CO[C@@H]1C=C[C@H](Cl)C=C1
Product: COC1C=CC(Cl)=CC1
Barrier: 5.03 ± 0.09 eV

---

Reactant: CO[C@@H]1C=C[C@H](N)C=C1
Product: C=O.NC1C=CC=CC1
Barrier: 1.98 ± 0.03 eV

Reactant: CO[C@@H]1C=C[C@H](N)C=C1
Product: COC1=C[C@H]2[C@@H](N)[C@H]2C1
Barrier: 2.64 ± 0.03 eV

Reactant: CO[C@@H]1C=C[C@H](N)C=C1
Product: C=CC(/C=C\C=N)OC
Barrier: 3.44 ± 0.09 eV

Reactant: CO[C@@H]1C=C[C@H](N)C=C1
Product: COC1C=CC(N)=CC1
Barrier: 4.72 ± 0.09 eV